Isomers by computed energy, kcal/mol (gas phase, no zero-point energy; best shapes found; from a machine-learned potential)

| isomer | energy |
|---|---|
| O=C(Cl)C1(O)C=N1 | 0.0 |
| O=C(Cl)C1=NC1O | 6.3 ± 0.5 |
| O=NC=C=C(O)Cl | 57.1 ± 0.5 |
| O=C(Cl)C1=CN1O | 60.8 ± 0.5 |

| isomer | energy |
|---|---|
| C=C(S)C(=C)C(=O)CCl | 0.0 |
| C=C(OCl)C(=C)C(C)=S | 47.5 ± 0.6 |
| C=C(S)C(=C)C(=C)OCl | 50.8 ± 0.6 |
| C=C(OCl)/C(C)=C1\CS1 | 53.9 ± 0.6 |

| isomer | energy |
|---|---|
| C[C@H]1CS[C@H](S)C[C@@H]1C | 0.0 |
| C[C@@H](CS)[C@@H](C)CC=S | 21.5 ± 0.6 |
| C[C@@H](/C=C/S)[C@@H](C)CS | 21.6 ± 0.6 |
| CC1C[SH+]C([S-])CC1C | 39.2 ± 0.6 |

| isomer | energy |
|---|---|
| O=C1[C@@H]2C[C@@H](C2)[C@H](F)P1O | 0.0 |
| C=CC(=O)P(O)C(F)C=C | 13.7 ± 0.7 |
| OP1C2=CC[C@H](CO2)[C@@H]1F | 31.1 ± 0.7 |

| isomer | energy |
|---|---|
| O=C1CCC(c2ccc(F)cc2)=N1 | 0.0 |
| C=CC(N=C=O)c1ccc(F)cc1 | 18.2 ± 0.9 |
| O=C=N[C@H]1[C@H]2C[C@@H]3C=C(F)C=C[C@]312 | 59.0 ± 0.9 |

| isomer | energy |
|---|---|
| CCC(CC)C(=S)NC | 0.0 |
| CCC(CC)/C(S)=N\C | 15.4 ± 0.6 |
| CCC(CC)=C([S-])[NH2+]C | 36.5 ± 0.6 |

| isomer | energy |
|---|---|
| [SiH3]/C(Cl)=C1\C=CC1 | 0.0 |
| C=CC=C=C([SiH3])Cl | 3.6 ± 0.5 |
| Cl[C@H]1[SiH2][C@]12C=CC2 | 18.0 ± 0.5 |
| [SiH2]=C(Cl)C1=CCC1 | 19.9 ± 0.5 |
| [SiH3][C@]1(Cl)[C@H]2C=C[C@H]21 | 22.9 ± 0.5 |
| [SiH3]C(Cl)C1=CC=C1 | 38.6 ± 0.5 |

| isomer | energy |
|---|---|
| CC1=C[C@H](C)[C@@H](O)C1(C)C | 0.0 |
| CC1=C[C@H](C)C[C@@]1(C)CO | 2.8 ± 0.4 |
| CCC1=C(C)C(C)(C)CO1 | 3.9 ± 0.4 |
| CC=C=C(C)C(C)(C)CO | 30.7 ± 0.4 |

| isomer | energy |
|---|---|
| C/C(N)=N/C(C)=C/S | 0.0 |
| C/C(N)=N/C(C)C=S | 2.2 ± 0.6 |
| CC(=N)/N=C(/C)CS | 3.2 ± 0.6 |
| C=C(N)NC(C)C=S | 13.5 ± 0.6 |
| C=C(N)N1[C@H](C)[C@H]1S | 27.5 ± 0.6 |

| isomer | energy |
|---|---|
| C[C@H]1CNC[C@H]1N(C)CN | 0.0 |
| C=C(C(C)CN)N(C)CN | 3.1 ± 0.7 |
| C[C@H]1CN[C@]1(C)N(C)CN | 12.1 ± 0.7 |
| CN(CN)[C@]1(C)C[C@H]1CN | 13.6 ± 0.7 |